Calculated reactions (gas phase, no zero-point energy; relative to the pair in contact; products in contact; machine-learned potential, ±2 kJ/mol)

C(C1CC1)=[NH:1].C[O+]=[CH2:2]>>CO[CH2:2]/[NH+:1]=C/C1CC1
formed N1–C2
barrier 9 kJ/mol   ΔE -176 kJ/mol

* * *

C[O+]=[CH2:2].OCCC=[NH:1]>>CO[CH2:2]/[NH+:1]=C\CCO
formed N1–C2
barrier 13 kJ/mol   ΔE -130 kJ/mol

C=[O+:2][CH3:3].OCCC=[NH:1]>>C=[O:2].OCC/C=[NH+:1]\[CH3:3]
broken O2–C3; formed N1–C3
barrier 190 kJ/mol   ΔE -125 kJ/mol

* * *

C(=[NH:1])[CH:2]=[CH2:3].[O+](=[CH2:4])[CH3:5]>>C1=[NH+:1][CH2:5]O[CH2:4][CH2:3][CH2:2]1
broken C5–H6; formed N1–C5, C2–H6, C3–C4
barrier 28 kJ/mol   ΔE -238 kJ/mol

C=CC=[NH:1].C=[O+:2][CH3:3]>>C=C/C=[NH+:1]\[CH3:3].C=[O:2]
broken O2–C3; formed N1–C3
barrier 43 kJ/mol   ΔE -145 kJ/mol

N=C[CH:1]=[CH2:2].[O+](=[CH2:3])[CH3:4]>>N=C[CH:1]([CH3:2])[CH2:3][O+]=[CH2:4]
broken C4–H5; formed C1–C3, C2–H5
barrier 56 kJ/mol   ΔE -63 kJ/mol